C#CCCC(=O)SC with 5 partners: lowest computed barriers found (electronic energies, gas phase; reactants and products apart; ±0.8 kcal/mol)

phosphaethene: CPC=C=CCC(=O)SC, barrier 15 kcal/mol, ΔE -32 kcal/mol
phosphoric acid: C=C(CCC(=O)SC)OP(=O)(O)O, barrier 27 kcal/mol, ΔE -32 kcal/mol
silane: C#CCCC(O[SiH3])SC, barrier 40 kcal/mol, ΔE -29 kcal/mol
phenol: C=C(CCC(=O)SC)Oc1ccccc1, barrier 50 kcal/mol, ΔE -32 kcal/mol
methyl hydroperoxide: C#CCCC(=O)S(C)=O.CO, barrier 33 kcal/mol, ΔE -33 kcal/mol